Computed reactions and barriers (gas phase, electronic energies; products apart)

reactant: CC/[CH:4]=C(/OC)[O:3][CH:2]=[CH2:1]
product: CC[CH2:4]C(OC)=[O:3].[CH:1]#[CH:2]
bonds: broken C1–H5, C2–O3; formed C4–H5
barrier: 50.3 ± 0.4 kcal/mol
reaction energy: 2.2 ± 0.4 kcal/mol

reactant: C=[CH:1][O:2]/C(=C\[CH2:3]C)OC
product: C=[CH2:1].COC(/C=[CH:3]/C)=[O:2]
bonds: broken C1–O2, C3–H4; formed C1–H4
barrier: 60.6 ± 0.4 kcal/mol
reaction energy: -13.2 ± 0.4 kcal/mol

reactant: C=[CH:1][O:2]/C(OC)=[CH:3]\CC
product: C=[CH:1][CH:3](CC)C(OC)=[O:2]
bonds: broken C1–O2; formed C1–C3
barrier: 65.2 ± 0.4 kcal/mol
reaction energy: -35.3 ± 0.4 kcal/mol

reactant: C=CO/C(=[CH:1]\CC)[O:2][CH3:3]
product: C=COC([CH:1](CC)[CH3:3])=[O:2]
bonds: broken O2–C3; formed C1–C3
barrier: 68.0 ± 2.0 kcal/mol
reaction energy: -38.2 ± 0.4 kcal/mol

reactant: C=CO/[C:1](=C\CC)[O:2][CH3:3]
product: C=CO/[CH:1]=C\CC.[O:2]=[CH2:3]
bonds: broken C1–O2, C3–H4; formed C1–H4
barrier: 110.3 ± 0.4 kcal/mol
reaction energy: 15.2 ± 0.4 kcal/mol